Calculated reactions, lowest barriers found (electronic energies, gas phase; products apart; machine-learned potential)

Reactant: C(#CC1CO1)C1=CCO1
Product: C=CC(=O)C#CC1CO1
Barrier: 28 ± 1 kcal/mol
Reaction energy: -26 ± 1 kcal/mol

Reactant: C(#CC1CO1)C1=CCO1
Product: C#CC#CC1CO1.C=O
Barrier: 66 ± 2 kcal/mol
Reaction energy: 18 ± 1 kcal/mol

Reactant: C(#CC1CO1)C1=CCO1
Product: C1=C=C2OCC2OCC=1
Barrier: 74 ± 2 kcal/mol
Reaction energy: 13 ± 1 kcal/mol

Reactant: C(#CC1CO1)C1=CCO1
Product: C1=C=C(C2CO2)OCC=1
Barrier: 83 ± 1 kcal/mol
Reaction energy: 25 ± 1 kcal/mol

Reactant: CC1(CN=O)COC1=O
Product: C=C(C)CN=O.O=C=O
Barrier: 42 ± 1 kcal/mol
Reaction energy: -15 ± 1 kcal/mol

Reactant: CC1(CN=O)COC1=O
Product: C=O.CC(=C=O)CN=O
Barrier: 61 ± 1 kcal/mol
Reaction energy: 38 ± 1 kcal/mol

Reactant: CC1(CN=O)COC1=O
Product: CC1(/C=N\O)COC1=O
Barrier: 69 ± 1 kcal/mol
Reaction energy: -16 ± 1 kcal/mol

Reactant: CC1(CN=O)COC1=O
Product: CC1(CN=O)CO1.[C-]#[O+]
Barrier: 87 ± 1 kcal/mol
Reaction energy: 26 ± 1 kcal/mol

Reactant: OCOC#CBr
Product: C=O.O=C=CBr
Barrier: 24 ± 1 kcal/mol
Reaction energy: -17 ± 1 kcal/mol

Reactant: OCOC#CBr
Product: O=C=C(Br)CO
Barrier: 44 ± 1 kcal/mol
Reaction energy: -37 ± 1 kcal/mol

Reactant: CNC(O)C(C(C)=O)=C(C)C
Product: CC(=O)C(C=O)=C(C)C.CN
Barrier: 35 ± 1 kcal/mol
Reaction energy: 13 ± 1 kcal/mol

Reactant: CNC(O)C(C(C)=O)=C(C)C
Product: CC(=O)[C@@]1(C(C)C)[C@H](O)N1C
Barrier: 79 ± 1 kcal/mol
Reaction energy: 14 ± 1 kcal/mol

Reactant: C=C=C=CSC(=C)S
Product: C#CC(=C)CC(=S)S
Barrier: 20 ± 1 kcal/mol
Reaction energy: -17 ± 1 kcal/mol

Reactant: C=C=C=CSC(=C)S
Product: C=C=C=CSC(C)=S
Barrier: 48 ± 1 kcal/mol
Reaction energy: -12 ± 1 kcal/mol

Reactant: NC1=C(N)COC1
Product: C=C(N)C(=[NH2+])C[O-]
Barrier: 53 ± 1 kcal/mol
Reaction energy: 44 ± 1 kcal/mol

Reactant: NC1=C(N)COC1
Product: Nc1cocc1N.[H][H]
Barrier: 58 ± 1 kcal/mol
Reaction energy: 19 ± 1 kcal/mol

Reactant: NC1=C(N)COC1
Product: N=C1COCC1N
Barrier: 68 ± 1 kcal/mol
Reaction energy: -1 ± 1 kcal/mol

Reactant: NC1=C(N)COC1
Product: N=C1COC=C1N.[H][H]
Barrier: 88 ± 1 kcal/mol
Reaction energy: 24 ± 1 kcal/mol

Reactant: NC1=C(N)COC1
Product: COCC(N)=C=N
Barrier: 109 ± 1 kcal/mol
Reaction energy: 28 ± 1 kcal/mol

Reactant: OCN1CCC=CN=C1F
Product: OCN1CC=CC=NC1F
Barrier: 44 ± 1 kcal/mol
Reaction energy: 12 ± 1 kcal/mol

Reactant: OCN1CCC=CN=C1F
Product: C=O.FC1=NCCC=CN1
Barrier: 55 ± 1 kcal/mol
Reaction energy: 17 ± 1 kcal/mol

Reactant: OCN1CCC=CN=C1F
Product: C=O.FC1=NC=CCCN1
Barrier: 56 ± 1 kcal/mol
Reaction energy: 17 ± 1 kcal/mol

Reactant: OCN1CCC=CN=C1F
Product: OCC1C=NC(F)=NCC1
Barrier: 67 ± 1 kcal/mol
Reaction energy: 1 ± 1 kcal/mol

Reactant: OCN1CCC=CN=C1F
Product: OCN1CC=C[C@@H]2N[C@@]21F
Barrier: 76 ± 1 kcal/mol
Reaction energy: 24 ± 1 kcal/mol

Reactant: OCN1CCC=CN=C1F
Product: FC1=NCC2CCN1CO2
Barrier: 76 ± 1 kcal/mol
Reaction energy: 2 ± 1 kcal/mol

Reactant: OCN1CCC=CN=C1F
Product: O/C=N\CC/C=C\N=C\F
Barrier: 82 ± 1 kcal/mol
Reaction energy: 9 ± 1 kcal/mol

Reactant: OCN1CCC=CN=C1F
Product: OC/N=C/C/C=C\N=C\F
Barrier: 95 ± 2 kcal/mol
Reaction energy: 20 ± 1 kcal/mol

Reactant: OC1=C(O)C(O)OO1
Product: O=C(O)C(O)C(=O)O
Barrier: 9 ± 2 kcal/mol
Reaction energy: -104 ± 1 kcal/mol

Reactant: OC1=C(O)C(O)OO1
Product: O=C(O)[C@@]1(O)O[C@H]1O
Barrier: 12 ± 2 kcal/mol
Reaction energy: -73 ± 1 kcal/mol